Lowest calculated barriers found (gas phase, no zero-point energy; products apart; closed-shell steps only)

product, barrier, reaction energy (kcal/mol)

Start: C[C@H](O)C(=C=S)[C@](C)(N)CF
CC(N)(C#CS)CF.CC=O	43.8 ± 0.8	31.7 ± 0.8
C=CO.CC(N)(C#CS)CF	56.2 ± 0.8	40.9 ± 0.8
CC(N)(C=C=S)CF.CC=O	59.3 ± 0.8	16.8 ± 0.8
C=CC(=C=S)C(C)(N)CF.O	67.2 ± 0.8	16.4 ± 0.8
C[C@@H]1OC(=S)[C@H]1[C@](C)(N)CF	74.5 ± 0.8	-9.2 ± 0.8

* * *

Start: CCC(CC)(CO)ON
CCC(=O)CC.NCO	65.5 ± 2.1	-30.9 ± 0.6
CCC(=O)C(C)CO.N	67.9 ± 2.1	-36.9 ± 0.6
C=O.CCC(CC)ON	93.1 ± 0.6	21.6 ± 0.6
C/C=C(/CO)ON.CC	114.4 ± 0.6	22.8 ± 0.6

* * *

Start: COC(=O)[C@H](C)[C@@H](C)CN
CO.C[C@H]1CNC(=O)[C@@H]1C	39.5 ± 0.7	3.3 ± 0.7
CO[C@@]1(O)NC[C@H](C)[C@H]1C	42.9 ± 0.7	8.3 ± 0.7
C=C(C)C(C)C(=O)OC.N	73.3 ± 0.7	12.8 ± 0.7
C=CCN.CCC(=O)OC	106.9 ± 0.7	24.8 ± 0.7

* * *

Start: C=CCOC/C=C/[N+](=O)[O-]
C=CCOC/C=C/ON=O	61.8 ± 0.7	1.7 ± 0.7
C#CCOCC=C.O=NO	64.1 ± 0.7	32.5 ± 0.7
C=CCOCC=C=[N+]([O-])O	65.5 ± 0.7	41.1 ± 0.7

* * *

Start: CCC(O)CON
CC/C=C\ON.O	76.1 ± 0.5	13.2 ± 0.5
CCC(O)C=O.N	76.7 ± 0.5	-32.9 ± 0.5
CCC=O.CON	102.8 ± 0.5	16.7 ± 0.5

* * *

Start: C=CC(Br)OC/C=C/C(C)=O
C=CC(=O)Br.C=CCC(C)=O	43.7 ± 0.8	-0.7 ± 0.8
C=CC(Br)OC/C=C/C(=C)O	71.4 ± 0.8	9.3 ± 0.8
C=CC(Br)OCC=C=C(C)O	73.9 ± 0.8	26.1 ± 0.8

* * *

Start: C[C@H]1C[C@@H](Cl)N=C1F
CC1C=CN=C1F.Cl	50.1 ± 0.6	18.6 ± 0.6
C/C=C(F)/N=C\CCl	75.8 ± 0.6	24.6 ± 0.6
CC1CC(Cl)=[NH+][C-]1F	82.8 ± 0.6	45.5 ± 0.6
C[C@]12C[C@@H](Cl)N1[C@H]2F	83.5 ± 2.1	43.3 ± 0.6
C[C@@]12C[C@@H](Cl)N1[C@H]2F	88.3 ± 2.1	43.2 ± 0.6
CC(C)=C(F)/N=C/Cl	96.1 ± 0.6	17.5 ± 0.6
F[C@]12C[C@H]1C[C@@H](Cl)N2	104.0 ± 0.6	19.2 ± 0.6
CC(/C=C/Cl)C(=N)F	107.6 ± 0.6	13.0 ± 0.6

* * *

Start: C=C(CC)C(C)(C)S
CCC1(C)SC1(C)C	50.6 ± 0.6	-6.8 ± 0.6
CCC1CSC1(C)C	62.8 ± 2.1	-4.6 ± 0.6
C=C(C)C(=C)CC.S	66.0 ± 2.1	17.4 ± 0.6
C[C@H]1C[C@H]1C(C)(C)S	75.8 ± 0.6	8.9 ± 0.6